Easiest reactions found, calculated (electronic energies, gas phase; products apart; closed-shell steps only)

Start: C/C(O)=N\CCC(C)C

| product | reaction energy (kcal/mol) | barrier (kcal/mol) |
|---|---|---|
| CC(=O)NCCC(C)C | -13.2 ± 0.6 | 35.0 ± 0.6 |
| C=NC(=C)O.CC(C)C | 33.0 ± 0.6 | 82.2 ± 0.6 |
| C.CC(C)CCN=C=O | 1.8 ± 0.6 | 82.6 ± 0.7 |

Start: C=C(O)C(N)=C=O

| product | reaction energy (kcal/mol) | barrier (kcal/mol) |
|---|---|---|
| NC1=C(O)CC1=O | -9.8 ± 0.5 | 16.5 ± 0.5 |
| [NH3+]C1=C([O-])CC1=O | 9.0 ± 0.5 | 40.8 ± 0.5 |
| CC(=O)C(N)=C=O | -16.7 ± 0.5 | 50.0 ± 0.5 |
| C=C=O.NC#CO | 48.8 ± 0.5 | 59.7 ± 0.5 |

Start: C=C1NC[C@H](C)[C@H]1CF

| product | reaction energy (kcal/mol) | barrier (kcal/mol) |
|---|---|---|
| CC1=NC[C@H](C)[C@H]1CF | -7.9 ± 0.6 | 63.8 ± 0.6 |
| C=C1[NH2+]CC(C)[C-]1CF | 50.8 ± 0.6 | 76.2 ± 0.6 |
| C[C@H]1CN=C2CC[C@@H]21.F | 22.2 ± 0.6 | 76.5 ± 0.7 |
| C=C1[NH2+]C[C-](C)C1CF | 76.1 ± 0.6 | 81.6 ± 0.6 |

Start: C=C1C(F)=CN=NC1(O)O

| product | reaction energy (kcal/mol) | barrier (kcal/mol) |
|---|---|---|
| C=C(C(=O)O)/C(F)=C\N=N | -6.5 ± 0.7 | 34.4 ± 0.7 |
| C=C(F)C(=C)C(=O)O.N#N | -62.3 ± 0.7 | 38.7 ± 0.7 |
| C=C1C(=O)N=NC=C1F.O | 8.1 ± 0.7 | 46.8 ± 0.7 |
| C=C1C(O)=NN=CC1(O)F | -12.6 ± 0.7 | 47.7 ± 0.7 |
| CC1=C(F)C=NN2OC12O | 30.9 ± 0.7 | 59.4 ± 0.7 |
| OC1(O)C2=C(F)C=NN1C2 | 62.2 ± 0.8 | 65.3 ± 0.9 |
| C=C1C(F)=C=NN=C1O.O | 49.5 ± 2.1 | 93.3 ± 0.9 |